Computed activation energies (gas phase, no zero-point energy; relative to separate molecules; closed-shell steps only)

product, barrier (eV)

From CCC(C)(N)/C=C/O
CC/C(C)=C\C=O.N	2.54 ± 0.02  (loss of ammonia)
CCC(C)(N)CC=O	2.56 ± 0.02  ([1,3] hydrogen shift)
CC/C(C)=C\C(N)O	2.95 ± 0.03  ([1,3] shift of a group)
CCC(C)([NH3+])/[C-]=C/O	3.06 ± 0.03  ([1,3] hydrogen shift)
C=C(/C=C/O)CC.N	3.10 ± 0.02  (loss of ammonia)
C#CC(C)(N)CC.O	3.54 ± 0.02  (loss of water)
CC.CC(=N)/C=C/O	4.24 ± 0.03  (loss of ethane)

---

From C=CC=C.ClCC1CO1
C/C=C\C[C@H](Cl)[C@@H]1CO1	2.25 ± 0.09  (addition)
C/C=C\CC1(CCl)CO1	2.42 ± 0.03  (addition)
C=C[C@H](Cl)CC[C@@H]1CO1	3.00 ± 0.03
C=CCC[C@H]1O[C@H]1CCl	3.88 ± 0.03  (addition)